[1,5] hydrogen shift: 15 computed examples (gas phase, electronic energies; closed-shell steps only; machine-learned potential)

barrier, reaction energy in kcal/mol
C/N=C(Cl)/C(N)=C\O | CN/C(Cl)=C(/N)C=O | 5.5 ± 0.6 | -1.0 ± 0.6
C=C(/C=C\O)CC | CC/C(C)=C/C=O | 23.5 ± 0.3 | -8.6 ± 0.3
COC(N)(N=N)NN | COC(N)([N-]N)[NH+]=N | 39.6 ± 0.6 | +27.4 ± 0.6
C/N=C(/CF)C(=O)C(C)=N | C=N/C(CF)=C(\O)C(C)=N | 39.7 ± 0.7 | +0.7 ± 0.7
C#CC(C)/N=C(/C)C(N)=O | C#C/C(C)=N\C(C)=C(\N)O | 42.6 ± 0.7 | +10.7 ± 0.7
CC1=C2C(=O)NCOC12 | C=C1C2=C(O)NCOC12 | 44.1 ± 0.7 | +20.2 ± 0.6
ClC1=CC=CCC1 | ClC1C=CC=CC1 | 45.6 ± 0.5 | +0.1 ± 0.5
CCP(C)c1ccc[nH]1 | CCP(C)C1C=CC=N1 | 49.6 ± 0.6 | +15.8 ± 0.6
CCOC(F)=C=C=C(C)N | CCOC(F)C#CC(C)=N | 49.8 ± 0.8 | -10.1 ± 0.7
CCP(C)c1ccc[nH]1 | CCP(C)C1=NCC=C1 | 50.9 ± 0.6 | +15.9 ± 0.6
C/C=N/C(=C=C(C)F)CN | C=C/N=C(\C=C(/C)F)CN | 55.3 ± 0.7 | -15.8 ± 0.7
C=C/N=C(/C)COC | C/C=N/C(C)=C\OC | 60.8 ± 0.6 | -3.8 ± 0.6
NS/N=C\CC#CP | N/[S+]=N/CCC#C[PH-] | 61.4 ± 0.6 | +32.5 ± 2.1
FC(Cl)=C=C1CN=CC1=S | FC(Cl)=C=C1C=NC=C1S | 79.0 ± 0.7 | +3.1 ± 0.7
CN/C=C(N)/C(N)=C/S | C/N=C\C(N)=C(/N)CS | 86.5 ± 0.6 | +6.5 ± 0.7